Addition, calculated barrier and reaction energy (electronic energies, gas phase; relative to separate molecules; closed-shell steps only)

(barrier, reaction energy; kJ/mol)
- C=Nc1conc1C.CS/C=N/CN → C=N[C@H]1C(C)=NO[C@@H]1[C@H](/N=C/N)SC: 161 ± 4, -60 ± 4
- C=P.O=C(F)CC1CC1 → C=POC(F)CC1CC1: 195 ± 3, -71 ± 3
- C1=CCC=C1.NCC(=O)F → O=C(F)CNC1CC=CC1: 243 ± 3, -50 ± 3
- C1=CCC=C1.O=C(F)Cc1cccs1 → OC(F)(Cc1cccs1)C1C=CC=C1: 157 ± 4, -43 ± 4
- C=CC(=C)OC.N#CCC(=O)F → C=CC(CO/C(F)=C/C#N)OC: 227 ± 4, 41 ± 4
- O.O=C(F)Cc1ccccc1 → O=C(F)C[C@H]1C=CC=C[C@@H]1O: 316 ± 3, 88 ± 3
- C=C/C=C/OC.O=C(F)CCCl → C/C=C\[C@H](OC)[C@H](CCl)C(=O)F: 195 ± 4, -70 ± 4
- C#N.O=C(F)Cc1cccs1 → N=CC1C=CS/C1=C\C(=O)F: 163 ± 3, 15 ± 3
- C=P.O=CCC(=O)F → C=PC(O)CC(=O)F: 151 ± 2, -71 ± 2
- CC(C=O)NN.ClC1(Br)C=NC1 → C/C(=C/O[C@H]1NC[C@]1(Cl)Br)NN: 132 ± 4, -40 ± 4
- C=CC(=C)OC.CCC(=O)F → C=C[C@](C)(OC)[C@H](C)C(=O)F: 207 ± 9, -60 ± 3
- NO.O=C(F)CC(F)F → ONC(O)(F)CC(F)F: 139 ± 3, -49 ± 3
- CC(=O)F.Nc1ccccc1 → C=C(F)OC1C=CC=C(N)C1: 257 ± 3, 175 ± 3
- C/C(F)=C/CO.N=C1CC1O → C[C@](F)(CCO)O[C@H]1CC1=N: 183 ± 3, -109 ± 3
- C=Nc1conc1C.CS/C=N/CN → C=NC1=CON[C@]1(C)[C@H](/N=C/N)SC: 203 ± 4, 6 ± 4